Computed reactions and their energies (gas phase, no zero-point energy; machine-learned potential, ±0.03 eV)

{"reactant": "C=C1C(=C=S)[C@H](S)N[C@@H]1C", "reactions_ev": [{"product": "C=C1C(=C=S)[C@H]([S-])[NH2+][C@@H]1C", "reaction_energy": 0.84, "type": "[1,3] hydrogen shift"}]}